Calculated reactions, lowest barriers found (gas phase, electronic energies; products apart; ±2 kJ/mol)

**CCN(CC)OC#N**
- C/C=N/CC.N=C=O: activation energy 79 kJ/mol   reaction energy -190 kJ/mol
- C/C=N/CC.N#CO: activation energy 178 kJ/mol   reaction energy -87 kJ/mol
- CCN1CCC(=N)O1: activation energy 355 kJ/mol   reaction energy -82 kJ/mol